Easiest reactions found, calculated (gas phase, no zero-point energy; products apart; ±2 kJ/mol)

Start: C[BH2-][SH+]CCOC
  CBSCCOC.[H][H]   activation energy 96 kJ/mol, energy change -18 kJ/mol  (loss of hydrogen)
  BSCCOC.C   activation energy 132 kJ/mol, energy change -39 kJ/mol  (loss of methane)
  CBS.CCOC   activation energy 293 kJ/mol, energy change -84 kJ/mol
  C=[S+][BH2-]C.COC   activation energy 335 kJ/mol, energy change 125 kJ/mol
  C.CBOCCS   activation energy 352 kJ/mol, energy change -177 kJ/mol  (loss of methane)


Start: C=C=C(C[SiH](N)S)C(=C)N=C
  C=NC1=C(C[SiH](N)S)C(=C)C1   activation energy 136 kJ/mol, energy change -51 kJ/mol  (ring closure (ring of 4))
  C=C=C1C[Si](N)(S)C/C1=N\C   activation energy 200 kJ/mol, energy change -100 kJ/mol
  C=C=C1C[Si@H](S)N[C@]1(C)N=C   activation energy 234 kJ/mol, energy change -41 kJ/mol


Start: CC1C=C(F)C1=C=N
  C/C=C/C(F)=C=C=N   activation energy 149 kJ/mol, energy change -10 kJ/mol  (ring opening)
  C[C@H]1C=C(F)[C@]12C=N2   activation energy 261 kJ/mol, energy change 64 kJ/mol
  C[C@H]1C=C(F)[C@@]12C=N2   activation energy 261 kJ/mol, energy change 65 kJ/mol
  CC1=CC(F)=C1C=N   activation energy 308 kJ/mol, energy change 95 kJ/mol  ([1,5] hydrogen shift)